Loss of ethane, calculated (gas phase, electronic energies; products apart; closed-shell steps only)

barrier, reaction energy in kcal/mol
C[BH2-][O+](CC)C(C)=O>>CBOC(C)=O.CC  52.8 ± 0.6  -37.4 ± 0.6
CCC(=O)B(N)N>>CC.N=[B-](N)C#[O+]  74.3 ± 0.5  +52.0 ± 0.5
CCC(C)(C)/C=C(\C)CO>>C=C(C=C(C)C)CO.CC  77.0 ± 2.0  +19.5 ± 0.4
CCC1CCC(N)=C1Br>>CC.NC1=CCC=C1Br  77.5 ± 2.1  +22.9 ± 0.6
CCC(N)(O)C(=O)NC>>CC.CNC(=O)C(N)=O  80.1 ± 0.7  -1.0 ± 0.6
C=C(C)C(C)C#CP(C)CC>>C=C(C)C(C)=C=C=PC.CC  84.3 ± 0.8  +23.0 ± 0.8
CCC(=O)/C(CN)=C(\C)F>>C=C(F)C(=C=O)CN.CC  86.8 ± 0.7  +30.0 ± 0.7
CCC(C)(O)C(C)=C=C(C)F>>CC.CC(=O)C(C)=C=C(C)F  89.0 ± 0.8  +8.2 ± 0.8
CC/C(O)=C(\F)CC>>CC.CCC(F)=C=O  92.0 ± 0.6  +29.4 ± 0.6
CC[C@@](O)(OC=O)[C@H]1C[C@H]1C>>CC.C[C@@H]1C[C@@H]1C(=O)OC=O  92.4 ± 0.5  +8.8 ± 0.4
CCC(=N)CC(C)F>>CC.CC(F)CC#N  100.7 ± 0.6  +6.2 ± 0.6
C=C(C)C(C)(CC)SCC>>C=C(C)C(=C)SCC.CC  117.8 ± 0.7  +20.0 ± 0.7